Isomers, calculated energies in eV (gas phase, electronic energies; best shapes found; ±0.03 eV)

CC/C(=N/C(S)S)C(C)Br  0.00
C/C=C(\NC(S)S)C(C)Br  0.08
CC/C(=[NH+]/[C@@H]([S-])S)[C@@H](C)Br  0.74